Calculated start, saddle point and product (gas phase, no zero-point energy; machine-learned potential, ±0.6 kcal/mol)

C/C(Cl)=C1\[C@H](Br)C[C@]1(C)F → Br.C=C(Cl)C1=CCC1(C)F (loss of hydrogen bromide)

Start (Å)
C -2.00 -1.17 1.52
C -0.98 -1.15 0.43
Cl -0.70 -2.69 -0.33
C -0.29 -0.09 0.01
C -0.26 1.35 0.43
Br -1.96 2.31 0.43
C 0.65 1.65 -0.78
C 0.76 0.14 -1.06
C 2.11 -0.50 -0.82
F 0.33 -0.19 -2.33
H -2.10 -0.18 1.96
H -2.96 -1.48 1.12
H -1.71 -1.88 2.29
H 0.17 1.55 1.41
H 1.58 2.17 -0.55
H 0.12 2.16 -1.58
H 2.03 -1.58 -0.92
H 2.47 -0.26 0.17
H 2.82 -0.12 -1.56

Saddle point (Å), 41 kcal/mol above the start
C -1.59 -1.65 1.36
C -0.68 -1.48 0.30
Cl -0.67 -2.58 -1.01
C 0.01 -0.27 0.14
C -0.09 0.87 0.89
Br -3.08 1.02 0.99
C 0.51 1.75 -0.17
C 0.73 0.44 -0.99
C 2.15 0.03 -1.27
F 0.04 0.43 -2.18
H -2.36 -0.68 1.11
H -2.14 -2.57 1.39
H -1.25 -1.29 2.32
H -0.40 1.07 1.91
H 1.41 2.31 0.10
H -0.22 2.40 -0.64
H 2.18 -0.98 -1.68
H 2.74 0.04 -0.35
H 2.60 0.72 -1.98

Product (Å), 22 kcal/mol from the start
C -1.28 -1.86 1.49
C -0.65 -1.47 0.38
Cl -0.52 -2.55 -0.97
C -0.06 -0.15 0.18
C 0.00 0.97 0.93
Br -3.79 0.97 0.93
C 0.73 1.78 -0.12
C 0.73 0.47 -0.96
C 2.06 -0.13 -1.31
F -0.02 0.59 -2.13
H -2.98 -0.15 0.61
H -1.71 -2.85 1.58
H -1.36 -1.19 2.33
H -0.33 1.21 1.93
H 1.72 2.16 0.15
H 0.14 2.56 -0.58
H 1.94 -1.11 -1.76
H 2.68 -0.22 -0.41
H 2.57 0.53 -2.02

Bond lengths, start to saddle to product (Å; atoms in order): C1–H11 1.09, 1.26, 2.57; C5–Br6 1.95, 2.99, 3.79; Br6–H11 2.92, 1.86, 1.42


CCC1(O)OC(=O)S1 → CCC(=O)O.O=C=S (retro-[2+2] cycloaddition)

Start (Å)
C -1.60 -0.77 -0.75
C -0.63 0.40 -0.66
C 0.64 0.02 0.06
O 1.29 -0.96 -0.64
O 1.49 1.18 0.27
C 1.49 1.19 1.63
O 2.02 1.96 2.35
S 0.47 -0.26 1.88
H -2.53 -0.45 -1.23
H -1.18 -1.59 -1.32
H -1.85 -1.14 0.25
H -1.07 1.24 -0.13
H -0.34 0.74 -1.65
H 2.08 -1.22 -0.15

Saddle point (Å), 21 kcal/mol above the start
C -1.55 -0.75 -0.74
C -0.58 0.42 -0.67
C 0.79 0.06 -0.19
O 1.29 -1.03 -0.73
O 1.62 0.95 0.26
C 1.24 1.09 1.86
O 1.70 2.03 2.37
S 0.30 -0.27 2.17
H -2.50 -0.42 -1.14
H -1.17 -1.54 -1.38
H -1.72 -1.16 0.26
H -0.95 1.22 -0.04
H -0.41 0.83 -1.67
H 2.22 -1.08 -0.45

Product (Å), -20 kcal/mol from the start
C -1.45 -0.74 -0.88
C -0.50 0.46 -0.96
C 0.92 0.16 -0.57
O 1.31 -1.08 -0.93
O 1.66 0.93 -0.01
C 0.90 1.03 2.93
O 1.51 2.01 2.96
S 0.07 -0.30 2.91
H -2.46 -0.43 -1.14
H -1.14 -1.52 -1.57
H -1.47 -1.15 0.12
H -0.83 1.28 -0.32
H -0.47 0.84 -1.98
H 2.23 -1.15 -0.65

Bond lengths, start to saddle to product (Å; atoms in order): C3–S8 1.85, 2.43, 3.61; O5–C6 1.36, 1.66, 3.04


C=C(S)[C@H](C)[C@H](N)NC → CN[C@@H](N)[C@@H](C)C(C)=S ([1,3] hydrogen shift)

Start (Å)
C 0.40 0.11 2.63
C 0.67 -0.43 1.43
S 2.33 -0.79 0.92
C -0.45 -0.78 0.47
C -0.49 -2.27 0.17
C -0.43 0.06 -0.81
N 0.74 -0.28 -1.62
N -0.47 1.46 -0.47
C -0.58 2.36 -1.61
H -0.62 0.30 2.92
H 1.18 0.36 3.33
H 2.83 -0.83 2.16
H -1.37 -0.50 0.98
H 0.45 -2.63 -0.26
H -1.30 -2.50 -0.52
H -0.65 -2.84 1.09
H -1.37 -0.15 -1.34
H 0.75 0.27 -2.47
H 0.71 -1.25 -1.90
H 0.35 1.69 0.08
H -0.70 3.38 -1.25
H -1.48 2.10 -2.17
H 0.27 2.34 -2.29

Saddle point (Å), 55 kcal/mol above the start
C 0.78 0.24 2.41
C 0.78 -0.68 1.35
S 2.35 -1.31 1.14
C -0.37 -0.94 0.42
C -0.38 -2.39 -0.05
C -0.41 0.04 -0.76
N 0.76 -0.11 -1.62
N -0.54 1.40 -0.28
C -0.84 2.36 -1.33
H 0.00 1.01 2.48
H 1.11 -0.14 3.37
H 2.21 0.06 2.12
H -1.28 -0.74 0.98
H 0.57 -2.67 -0.52
H -1.19 -2.54 -0.76
H -0.53 -3.07 0.79
H -1.35 -0.18 -1.29
H 0.62 0.38 -2.50
H 0.92 -1.08 -1.85
H 0.34 1.66 0.16
H -0.96 3.35 -0.88
H -1.78 2.09 -1.80
H -0.07 2.44 -2.11

Product (Å), -6 kcal/mol from the start
C 0.60 0.05 2.53
C 0.87 -0.69 1.26
S 2.36 -1.20 0.86
C -0.34 -0.90 0.37
C -0.47 -2.33 -0.12
C -0.34 0.10 -0.82
N 0.61 -0.18 -1.88
N -0.21 1.45 -0.31
C -0.52 2.47 -1.31
H 0.08 0.98 2.30
H -0.08 -0.54 3.15
H 1.51 0.25 3.08
H -1.22 -0.64 0.96
H 0.42 -2.63 -0.68
H -1.34 -2.43 -0.76
H -0.57 -3.02 0.72
H -1.34 0.03 -1.27
H 0.32 -0.98 -2.43
H 1.52 -0.41 -1.48
H 0.75 1.58 0.00
H -0.33 3.45 -0.89
H -1.57 2.40 -1.57
H 0.07 2.36 -2.23

Bond lengths, start to saddle to product (Å; atoms in order): S3–H12 1.34, 1.69, 2.78; C1–H12 2.64, 1.48, 1.09